Loss of ethanol, calculated reaction energy and barrier (gas phase, no zero-point energy; products apart; closed-shell steps only)

(reaction energy, barrier; kcal/mol)
CCO/C(C)=C(\C)Cl → C=C=C(C)Cl.CCO: 32.9 ± 0.6, 80.4 ± 0.6
CCOSCOCBr → CCO.S=COCBr: -0.6 ± 0.6, 57.5 ± 0.6
CCOC(C)(CCCO)NC → C=C(CCCO)NC.CCO: 16.3 ± 0.8, 51.5 ± 0.8
CCOC(C)(CCCO)NC → C/N=C(/C)CCCO.CCO: 13.9 ± 0.8, 50.6 ± 0.8
CCOC(C)CC(=N)F → C=CCC(=N)F.CCO: 20.2 ± 0.6, 72.9 ± 0.6
CCOC(O)(O)C(=O)O → CCO.O=C(O)C(=O)O: 5.0 ± 0.4, 42.9 ± 0.4